Isomers by computed energy, kJ/mol (gas phase, electronic energies; best shapes found)

S=C1OCOC2(CCSS2)S1  0
S=C1OCO/C(=C\CSS)S1  58 ± 3
S=C1OCO/C(=C/CSS)S1  59 ± 3
C=CC1(SS)OCOC(=S)S1  73 ± 3

CN(CCl)CCC(=O)Cl  0
C=NC(Cl)(CCCl)OC  91 ± 3
COC1(Cl)CCN1CCl  107 ± 3

CCC1C/C(=N\C)C1=O  0
CCC1=C(O)/C(=N/C)C1  22 ± 3
CCC(=C=O)C/C=N\C  23 ± 3
C=NC1=C(O)C(CC)C1  34 ± 3

C=[NH+]/C(C)=C(\[O-])F  0
CC1=C(F)OCN1  38 ± 2
CC1=[NH+][CH-]OC1F  123 ± 2

C=C1CCC(O)[SiH2]1  0
C/C=C1/COC[SiH2]1  28 ± 2
C/C=C1\COC[SiH2]1  31 ± 2
C=C(CC)[SiH2]C=O  38 ± 2
C/C=C1/CC(O)[SiH2]1  63 ± 2
CC[C@@H]1C[Si@H]1C=O  72 ± 2

CC[SiH](NC)C(C)=O  0
C=C(O)[SiH](CC)NC  21 ± 2
CC[Si@@H]1N(C)[C@]1(C)O  124 ± 2
CC/[Si](NC)=C(/C)O  136 ± 2

CC1=CC(C)(C)C(C)(C)O1  0
C=C1CC(C)(C)C(C)(C)O1  4 ± 2
CC1(C)C=CCOC1(C)C  29 ± 2
C=CC1OC(C)(C)C1(C)C  98 ± 2
C=C=CC(C)(C)C(C)(C)O  125 ± 2
C#CC(C)(CC)C(C)(C)O  128 ± 2

C=C1CC(=N)C(C)(F)S1  0
C/C(F)=C1/CC(=S)CN1  44 ± 3
CC(F)C1=[NH+]C=C([S-])C1  70 ± 3
C=C(F)[C@@]12C[C@]1(S)CN2  181 ± 3
C/C(F)=C1/CC2(S)CN12  187 ± 3

C/N=C/C(=S)OC(C)N  0
CC(=S)/C=N/OC(C)N  96 ± 3
CN1O[C@@H](N)C[C@H]2S[C@H]21  111 ± 3
CC(N)ON(C)C=C=S  217 ± 3

NSC(=C=C=S)N=O  0
O=NC1=C=C(S)NS1  14 ± 9
NSC1=NOSC#C1  104 ± 9